Calculated reaction energies (gas phase, no zero-point energy; reactants and products apart; ±0.8 kcal/mol)

C1NC2CN1O2.FC1=C(Cl)CN1

| product | reaction energy (kcal/mol) | kind |
|---|---|---|
| C1NC2CN1O2.FC1=NCC1Cl | -13.2 | hydrogen shift, carried by another molecule |